Addition, calculated barrier and reaction energy (electronic energies, gas phase; relative to separate molecules; closed-shell steps only; machine-learned potential)

(barrier, reaction energy; kcal/mol)
BO.N#CCCN=C=S>>BOC(=N)CCN=C=S  52.6 ± 0.6  -4.0 ± 0.6
C=P.FCCN=C=S>>FC/C=N/C(=S)CP  31.3 ± 0.6  -11.8 ± 0.6
NN.S=C=NCS>>NN/C(S)=N\CS  31.9 ± 0.5  -5.9 ± 0.5
Nc1ccc(CN=C=S)cc1.[SiH4]>>Nc1ccc(CN([SiH3])C=S)cc1  38.1 ± 0.8  -32.0 ± 0.8
CP(C)CN=C=S.c1c[nH]cn1>>CP(C)/C=N/C(=S)C1CNC=N1  58.6 ± 0.9  12.4 ± 0.8
Br.S=C=NCc1ccc(Cl)cc1>>S=C=NCC1=CC=C(Cl)C(Br)C1  46.1 ± 0.9  9.8 ± 0.9
P.S=C=NCS>>PS/C=N/CS  57.1 ± 0.5  -13.3 ± 0.4
CS(=O)(=O)CN=C=S.S>>CS(=O)(O)(S)CN=C=S  44.7 ± 0.7  44.0 ± 0.7
CN=C=S.CO>>C/N=C(/S)CO  77.4 ± 0.5  -1.8 ± 0.4
CBC.CCCN=C=S>>CCCN(C=S)B(C)C  5.3 ± 0.6  -46.0 ± 0.6
Nc1ccc(CN=C=S)cc1.[SiH4]>>NC1=CC([SiH3])C(CN=C=S)=CC1  49.1 ± 0.9  2.9 ± 0.9
N#CCCN=C=S.O=CO>>N#CC/C=N/C(=S)OCO  60.8 ± 0.7  15.5 ± 0.7
C#N.CP(C)CN=C=S>>CP(C)C(C=N)N=C=S  90.2 ± 0.8  -8.8 ± 0.6
NO.S=C=NCc1ccc(Cl)cc1>>ONC1(CN=C=S)C=CC(Cl)=CC1  65.7 ± 0.9  10.4 ± 0.9
C=C=CCC=C.CCOC(=O)Br>>C=C/C=C/C(=C)C(O)(Br)OCC  45.5 ± 0.8  -20.9 ± 0.8